Calculated reactions (electronic energies, gas phase)

reactant: OC[C@H]1[C@@H]2C=C[C@@H]21
product: OCC1C=CC=C1
barrier: 29.0 ± 2.1 kcal/mol

reactant: OC[C@H]1[C@@H]2C=C[C@@H]21
product: OC/C=C1\C=CC1
barrier: 62.1 ± 2.0 kcal/mol

reactant: OC[C@H]1[C@@H]2C=C[C@@H]21
product: OCC1=CCC=C1
barrier: 73.0 ± 0.3 kcal/mol

reactant: OC[C@H]1[C@@H]2C=C[C@@H]21
product: O/C=C/C1C=CC1
barrier: 73.4 ± 0.3 kcal/mol

* * *

reactant: F[C@H]1[C@H]2C=C[C@@H]12
product: FC1C=CC=C1
barrier: 21.8 ± 2.1 kcal/mol

reactant: F[C@H]1[C@H]2C=C[C@@H]12
product: F/C=C1/C=CC1
barrier: 60.5 ± 0.4 kcal/mol

* * *

reactant: CC(C)(C)/C(O)=C/C(=O)CC(F)F
product: CC(C)(C)C(=O)/C=C(\O)CC(F)F
barrier: 5.4 ± 0.9 kcal/mol

* * *

reactant: CCCC(C=O)N(C)N
product: CCC[C@@H]1[C@@H](O)NN1C
barrier: 49.4 ± 0.7 kcal/mol

reactant: CCCC(C=O)N(C)N
product: C=NN.CCC/C=C\O
barrier: 54.3 ± 0.7 kcal/mol

reactant: CCCC(C=O)N(C)N
product: C=NN.CCC/C=C/O
barrier: 54.9 ± 0.6 kcal/mol

reactant: CCCC(C=O)N(C)N
product: CCC/C(C=O)=N\C.N
barrier: 58.7 ± 0.6 kcal/mol

reactant: CCCC(C=O)N(C)N
product: CCC/C(C=O)=N/C.N
barrier: 62.3 ± 0.6 kcal/mol

reactant: CCCC(C=O)N(C)N
product: C=NC(C=O)CCC.N
barrier: 70.0 ± 2.1 kcal/mol

reactant: CCCC(C=O)N(C)N
product: CCC/C(=C\O)N(C)N
barrier: 73.7 ± 0.6 kcal/mol